[R]C([O-])CC(=C)C#N ([1,5] hydrogen shift): computed barriers against R (gas phase, no zero-point energy; lowest routes found; ±0.6 kcal/mol)

R = isopropyl: C=C(C#N)CC([O-])C(C)C → [CH-]=C(C#N)CC(O)C(C)C

| R | barrier (kcal/mol) | reaction energy (kcal/mol) |
|---|---|---|
| H | 9.2 | 5.8 |
| methyl | 9.5 | 6.8 |
| isopropyl | 10.4 | 8.4 |
| aminomethyl | 11.7 | 10.1 |
| silyl | 12.7 | 11.4 |
| carboxy | 14.9 | 13.7 |